Computed reactions, easiest found (electronic energies, gas phase; products apart; ±2 kJ/mol)

reaction, barrier, reaction energy (kJ/mol)
N[C@H](Cl)OC1=C[C@H]1N -> N/C=C\[C]OC(N)Cl | 102 | -23
N[C@H](Cl)OC1=C[C@H]1N -> Cl.N=COC1=CC1N | 127 | +48
N[C@H](Cl)OC1=C[C@H]1N -> N=CCl.NC1CC1=O | 161 | -16
N[C@H](Cl)OC1=C[C@H]1N -> N=CCl.NCC=C=O | 167 | -101
N[C@H](Cl)OC1=C[C@H]1N -> N=CCl.NC1C=C1O | 200 | +57
C/C=C(/O)NOC(C)C -> CC(C)=O.CCC(=N)O | 106 | -194